Computed reactions, easiest found (gas phase, no zero-point energy; products apart; closed-shell steps only; machine-learned potential)

CC=C=C(O)C(C)OC(C)=O

| product | barrier (kcal/mol) | reaction energy (kcal/mol) | kind |
|---|---|---|---|
| C/C=C(O)/C(=C/C)OC(C)=O | 44.1 ± 0.4 | -14.8 ± 0.4 | [3,3] sigmatropic shift |
| C/C=C1/C(=O)[C@H](C)O[C@@]1(C)O | 46.1 ± 0.5 | -19.0 ± 0.5 |  |
| C=CC(O)=C=CC.CC(=O)O | 50.9 ± 0.5 | +15.4 ± 0.4 | loss of acetic acid |
| C=COC(C)=O.CCC#CO | 69.5 ± 0.5 | +38.4 ± 0.5 |  |
| C=C=O.CC=C=C(O)C(C)O | 78.8 ± 0.4 | +40.1 ± 0.4 | loss of ketene |
| CC=C=C=O.CCOC(C)=O | 99.3 ± 0.4 | +18.6 ± 0.4 |  |


CC1=C2OCC1(F)CO2

| product | barrier (kcal/mol) | reaction energy (kcal/mol) | kind |
|---|---|---|---|
| C[C@]12C[C@@]1(F)COC2=O | 18.5 ± 2.1 | -100.4 ± 2.1 | [1,3] shift of a group |
| C=[O+][C-]1OCC(F)=C1C | 23.3 ± 2.1 | -28.4 ± 2.1 | ring opening |


C=C(C)C(C)SCOOC

| product | barrier (kcal/mol) | reaction energy (kcal/mol) | kind |
|---|---|---|---|
| CC=C(C)C.COOC=S | 41.5 ± 0.7 | +12.9 ± 0.7 |  |
| C=CC(=C)C.COOCS | 65.5 ± 2.1 | +21.2 ± 0.7 |  |


C=NCS/N=C\CC

| product | barrier (kcal/mol) | reaction energy (kcal/mol) | kind |
|---|---|---|---|
| C/C=C/N1CNCS1 | 40.5 ± 0.6 | -5.6 ± 0.6 |  |